Loss of methanol, calculated barrier (gas phase, no zero-point energy; closed-shell steps only; from a machine-learned potential)

(barrier; eV)
CC/C(=C/C(C)O)OC → C/C=C/C(=O)CC.CO: 3.58 ± 0.02
C=C(N)COC(O)OC → C=C(N)COC=O.CO: 2.02 ± 0.03
COCCC(=S)C=O → C=CC(=S)C=O.CO: 2.41 ± 0.02
CO[C@@]1(O)C[C@H]1O → C=C(O)C=O.CO: 2.15 ± 0.01
C=C(OC)C(S)CC → C=C=C(S)CC.CO: 3.59 ± 0.02
CCC(S)(CO)C(=O)CO → CCC(=S)C(=O)CO.CO: 3.52 ± 0.03
COC(C)/C=N/CS → C=C/C=N/CS.CO: 3.01 ± 0.02
COC(C)C1([SiH2]C)CC1 → C=CC1([SiH2]C)CC1.CO: 2.92 ± 0.03
BCN(C)OC → BCN=C.CO: 2.51 ± 0.02
CCN(CC(C)OC)OC → CC/N=C/C(C)OC.CO: 2.37 ± 0.03